Isomers by computed energy, kcal/mol (gas phase, electronic energies; best shapes found; machine-learned potential)

| isomer | energy |
|---|---|
| C=C1C(=C=CN)CC(F)=C1Cl | 0.0 |
| N/C=C1\CC2=C(Cl)C(F)=CC21 | 7.9 ± 0.8 |
| N/C=C1\CC2=C1CC(F)=C2Cl | 12.0 ± 0.8 |
| NCC1=CC2=C1CC(F)=C2Cl | 47.9 ± 0.8 |

| isomer | energy |
|---|---|
| C=C[C@H]1O[C@@H](O)[C@@H](C)[C@@H]1C | 0.0 |
| C=C=C[C@@H](C)[C@H](C)C(O)O | 23.6 ± 0.4 |
| C#CC(C)C(C)(C)C(O)O | 23.6 ± 0.4 |

| isomer | energy |
|---|---|
| C=CC1CCOSC1 | 0.0 |
| C=CC1(C)CCOS1 | 2.3 ± 0.6 |
| C=CC(=C)CCOS | 19.0 ± 0.6 |

| isomer | energy |
|---|---|
| CC(=S)C(C)(C)F | 0.0 |
| CC1(C)SC1(C)F | 1.4 ± 0.5 |
| C=C(S)C(C)(C)F | 4.6 ± 0.5 |
| CC(=S)C(C)CF | 5.6 ± 0.5 |
| CS/C(C)=C(\C)F | 6.5 ± 0.5 |

| isomer | energy |
|---|---|
| CCC1=CCC1=O | 0.0 |
| O=C1CCC12CC2 | 5.8 ± 0.3 |
| C/C=C1/[C@@H]2C[C@]12O | 44.7 ± 0.3 |
| CC[C@@]12C=C[C@@H]1O2 | 46.4 ± 0.3 |
| CCC1=CC=C1O | 49.2 ± 0.3 |

| isomer | energy |
|---|---|
| CNS/C=N/N | 0.0 |
| N/N=C/CNS | 1.0 ± 0.4 |
| NNC1CNS1 | 10.6 ± 0.4 |
| N=[NH+][CH-]CNS | 20.0 ± 0.4 |
| N/[NH+]=C/CN[S-] | 39.8 ± 2.0 |
| C=NS[CH-][NH2+]N | 52.2 ± 0.4 |

| isomer | energy |
|---|---|
| CP/C(C)=C(\C)C=O | 0.0 |
| CPC/C=C(/C)C=O | 0.1 ± 0.6 |
| CPC1COC=C1C | 1.9 ± 0.6 |
| CP[C@@H]1C[C@]1(C)C=O | 7.8 ± 0.6 |
| CPC1=C(C)[CH-][OH+]C1 | 71.9 ± 0.6 |

| isomer | energy |
|---|---|
| O=C1C[C@@H](Cl)B2CC[C@@H]1O2 | 0.0 |
| O=C1C[B-]2(Cl)C=[O+]C1CC2 | 7.3 ± 0.7 |
| O=CB1CCC(Cl)C(=O)C1 | 17.2 ± 0.7 |
| O=C1CB2CC[C@@H]1O[C@@H]2Cl | 27.4 ± 0.7 |
| [OH+]=C1C[B-]2=C(Cl)OC1CC2 | 93.4 ± 2.1 |

| isomer | energy |
|---|---|
| CC(F)N(S)/C=N/N | 0.0 |
| CC(F)N(S)CN=N | 6.7 ± 0.6 |
| CC(F)N([S-])CN=[NH2+] | 22.9 ± 0.6 |
| CC(F)N([S-])C[NH+]=N | 32.1 ± 2.1 |

| isomer | energy |
|---|---|
| C=N/C=C1\OC12C=NC2=S | 0.0 |
| C=NC#COC(=C=S)C=N | 12.2 ± 0.7 |
| C=NC#COC1=CNC1=S | 21.0 ± 0.7 |
| C=NC#COC1=CN=C1S | 47.5 ± 0.7 |